Easiest reactions found, calculated (electronic energies, gas phase; reactants and products apart; closed-shell steps only; ±0.6 kcal/mol)

# C=C1CCN1Cl.FCC=C=S

| product | barrier (kcal/mol) | reaction energy (kcal/mol) | kind |
|---|---|---|---|
| CC1(SC#CCF)CCN1Cl | 25.7 | -11.7 | addition |
| FC/C=C\SCC1=CCN1Cl | 31.1 | -17.0 | addition |

# CC1(C)OC(=O)OCS1

| product | barrier (kcal/mol) | reaction energy (kcal/mol) | kind |
|---|---|---|---|
| C=S.CC(C)=O.O=C=O | 39.4 | 9.7 |  |
| C=C(C)SCOC(=O)O | 50.5 | 1.6 |  |
| CC1CSCOC(=O)O1 | 89.9 | 1.5 |  |

# CCC1(N)CC(=O)O1

| product | barrier (kcal/mol) | reaction energy (kcal/mol) | kind |
|---|---|---|---|
| C=C(N)CC.O=C=O | 16.8 | -7.2 | retro-[2+2] cycloaddition |
| C=C=O.CCC(N)=O | 42.5 | 16.5 | retro-[2+2] cycloaddition |

# COCC(N)CF

| product | barrier (kcal/mol) | reaction energy (kcal/mol) | kind |
|---|---|---|---|
| C=C(N)COC.F | 65.0 | 7.2 | loss of hydrogen fluoride |
| CO/C=C/CF.N | 71.9 | 12.6 | loss of ammonia |
| COC/C=C\F.N | 73.5 | 19.3 | loss of ammonia |
| C=C(N)CF.CO | 75.0 | 11.7 | loss of methanol |
| CNC(CO)CF | 83.1 | -2.2 |  |
| CO.N=CCCF | 96.3 | 12.1 | loss of methanol |